Isomers, calculated energies in kJ/mol (gas phase, electronic energies; best shapes found; from a machine-learned potential, ±3 kJ/mol)

| isomer | energy |
|---|---|
| C#CC/C=C\CC(C=O)SC | 0 |
| C=C=CC/C=C/O/C=C\SC | 66 |
| C#CCC(C=C)O/C=C\SC | 70 |
| C#C[C@@H]1[C@@H](C)[C@H]1O/C=C\SC | 95 |

| isomer | energy |
|---|---|
| FC(F)C1=CCC(S)CO1 | 0 |
| O=CC(S)C/C=C\C(F)F | 36 |
| C=CC(O/C=C/S)C(F)F | 104 |
| C=CC(OCC=S)C(F)F | 113 |

| isomer | energy |
|---|---|
| C=C(C(=O)Cl)C(O)Br | 0 |
| O=C1CO[C@H](Br)[C@@H]1Cl | 7 |
| O=C(Cl)[C@@H]1CO[C@@H]1Br | 45 |
| O/C(Cl)=C1/COC1Br | 120 |

| isomer | energy |
|---|---|
| C[C@@H](C[C@@](C)(S)CS)C(=O)F | 0 |
| CCCC(C)(CS)SC(=O)F | 0 |
| CCCC(C)(S)CSC(=O)F | 4 |

| isomer | energy |
|---|---|
| BC1CCCC1=O | 0 |
| BC(C=O)CC=C | 98 |
| [BH3-]C(C#[O+])CC=C | 163 |
| [BH3-][C@@]1(C#[O+])C[C@H]1C | 178 |

| isomer | energy |
|---|---|
| C[C@@H](N)OC[C@H]1CS1 | 0 |
| CC(N)OC/C=C/S | 12 |
| CC(N)OC/C=C\S | 12 |